Computed reactions, easiest found (gas phase, no zero-point energy; products apart)

From C=C(C)C(=C)/N=C\O

| product | barrier (kcal/mol) | reaction energy (kcal/mol) |
|---|---|---|
| C=C(C)/C(C)=N/C=O | 25 ± 1 | -7 ± 1 |
| C=C1N=COC1(C)C | 42 ± 1 | -15 ± 1 |
| C=C(C)C1=NC(O)C1 | 52 ± 1 | +10 ± 1 |
| C=C=NC=O.C=CC | 65 ± 1 | +33 ± 1 |

From O=C=C1PCCC=C1C=S

| product | barrier (kcal/mol) | reaction energy (kcal/mol) |
|---|---|---|
| O=C1S[C@@H]2C3=C1PCC[C@@H]32 | 28 ± 1 | +26 ± 1 |
| O=C1SC=C2CCCP=C12 | 33 ± 2 | -24 ± 1 |
| O=CC1=PCCC=C1C=S | 55 ± 1 | +6 ± 1 |
| O=CC1=C(C=S)C2CCP12 | 70 ± 1 | +22 ± 1 |
| O=CC1=C(C=S)C=CCP1 | 72 ± 1 | +9 ± 1 |

From C=C1CC(C)(F)N(CN)O1

| product | barrier (kcal/mol) | reaction energy (kcal/mol) |
|---|---|---|
| C=C1C=C(C)N(CN)O1.F | 33 ± 1 | +10 ± 1 |
| C=C1CC(=C)N(CN)O1.F | 33 ± 1 | +20 ± 1 |
| C[C@@]12C[C@@](C)(F)N(CN1)O2 | 83 ± 1 | -11 ± 1 |

From C[C@@H](N)[C@@H](Br)C(C)(C)N=O

| product | barrier (kcal/mol) | reaction energy (kcal/mol) |
|---|---|---|
| C[C@@H](N)[C@H](N=O)C(C)(C)Br | 37 ± 2 | +2 ± 1 |
| C=CC(Br)C(C)(C)N=O.N | 75 ± 1 | +17 ± 1 |